Computed reactions, easiest found (gas phase, electronic energies; products apart; ±0.03 eV)

Reactions of CC(C)=C=C(N)SCO
* C=O.CC(C)=CC(N)=S, ΔE -0.38 eV; Ea = 0.87 eV
* CC(C)C#CN.OC=S, ΔE 0.69 eV; Ea = 1.85 eV
* CC(C)=CC(=N)SCO, ΔE -0.96 eV; Ea = 2.10 eV
* C=O.CC(C)=C=C(N)S, ΔE 0.92 eV; Ea = 2.29 eV
* CC(C)=C=C=N.OCS, ΔE 1.22 eV; Ea = 2.46 eV